Calculated relative energies of isomers, kcal/mol (gas phase, electronic energies; best shapes found; ±0.6 kcal/mol)

CSC1(CCBr)CCOC1  0.0
C=CC(CO)(CCBr)SC  9.3
CS[C@@]1(CCBr)CO[C@@H]1C  14.5

---

CC1(Cl)CCC(=O)C1  0.0
CCC(=O)/C(C)=C/Cl  17.2
CC1(CCl)CCC1=O  21.9
C/C(=C/Cl)CCC=O  24.4
C[C@@]1(CCl)C[C@H]1C=O  29.2
CC1(CCl)CC=C1O  34.9
C[C@@]1(CCl)[C@@H]2C[C@@]21O  60.7

---

C/C=C1\NCCC1(C)C[SiH3]  0.0
C/C=C1\[SiH2]CC1(C)CCN  11.6
CC#CC(C)(C[SiH3])CCN  28.6

---

CC1CCNCN1C  0.0
C=NCCC(C)NC  15.3
C=CC(C)N(C)CN  18.4
C=CCCNCNC  20.1
CC1[CH-]CNC[NH+]1C  66.8